Calculated start, saddle point and product (gas phase, electronic energies; ±0.6 kcal/mol)

CC1=CCNOC1F → CC1=CONC=C1.F (loss of hydrogen fluoride)

Reactant (Å):
C -0.09 -1.96 -0.93
C -0.08 -0.60 -0.32
C -0.35 0.55 -0.95
C -0.27 1.81 -0.14
N 0.88 1.78 0.76
O 0.88 0.60 1.59
C 0.15 -0.50 1.16
F -1.11 -0.46 1.77
H -0.31 -1.91 -2.00
H -0.85 -2.58 -0.46
H 0.87 -2.46 -0.80
H -0.59 0.58 -2.01
H -0.13 2.69 -0.78
H -1.17 1.97 0.45
H 1.70 1.64 0.18
H 0.65 -1.37 1.57

Transition state (Å), 53 kcal/mol above it:
C 0.02 -1.98 -0.93
C 0.19 -0.60 -0.37
C -0.20 0.55 -0.99
C -0.22 1.72 -0.14
N 0.97 1.79 0.69
O 0.92 0.60 1.59
C 0.41 -0.44 1.03
F -1.65 0.37 1.43
H -0.27 -1.92 -1.98
H -0.77 -2.52 -0.40
H 0.93 -2.57 -0.87
H -0.67 0.53 -1.96
H -0.45 2.69 -0.55
H -1.11 1.27 0.66
H 1.79 1.54 0.14
H 0.26 -1.26 1.72

Product (Å), at 4 kcal/mol:
C 0.02 -1.97 -1.32
C 0.03 -0.69 -0.56
C -0.50 0.53 -1.14
C -0.14 1.71 -0.61
N 0.69 1.76 0.55
O 0.48 0.61 1.38
C 0.52 -0.59 0.69
F -1.27 0.95 3.37
H 0.59 -1.89 -2.24
H -1.00 -2.25 -1.59
H 0.45 -2.78 -0.73
H -1.18 0.49 -1.98
H -0.44 2.67 -0.99
H -0.66 0.89 2.66
H 1.67 1.72 0.29
H 0.89 -1.40 1.30

Bond lengths, start to saddle to product (Å; atoms in order): C4-H14 1.09, 1.28, 3.41; C7-F8 1.40, 2.25, 3.57; F8-H14 2.76, 1.30, 0.93